Calculated reactions and barriers (electronic energies, gas phase; products apart; closed-shell steps only)

reactant: C=C1C[CH2:1][C:2](N(C)C)([F:3])O1
product: C=C1C[CH:1]=[C:2](N(C)C)O1.[FH:3]
bonds: broken C1–H4, C2–F3; formed F3–H4
reaction energy: 20.8 ± 0.7 kcal/mol
barrier: 32.9 ± 0.7 kcal/mol

reactant: CN(C)[C:2]1([F:3])CCC(=[CH2:1])O1
product: CN(C)[C-:2]1CCC([CH2:1][F:3])=[O+]1
bonds: broken C2–F3; formed C1–F3
reaction energy: 54.8 ± 0.7 kcal/mol
barrier: 56.8 ± 0.7 kcal/mol

reactant: C=C1CC[C:1]([F:2])([N:3](C)[CH3:4])O1
product: C=C1CC/[C:1](=[N:3]/C)O1.[F:2][CH3:4]
bonds: broken C1–F2, N3–C4; formed F2–C4
reaction energy: 19.4 ± 0.7 kcal/mol
barrier: 88.0 ± 0.7 kcal/mol

reactant: C=[C:1]1[CH2:2]CC(F)(N(C)C)[O:3]1
product: C=[C:1]=[CH:2]CC(F)(N(C)C)[OH:3]
bonds: broken C1–O3, C2–H4; formed O3–H4
reaction energy: 25.8 ± 0.7 kcal/mol
barrier: 95.3 ± 0.7 kcal/mol

---

reactant: C=[C:1]=C(SN)[NH:2][N:3](CCl)[CH3:4]
product: C=[CH:1]C(SN)=[NH:2].ClC[N:3]=[CH2:4]
bonds: broken N2–N3, C4–H5; formed C1–H5
reaction energy: -23.6 ± 0.7 kcal/mol
barrier: 39.7 ± 0.7 kcal/mol

reactant: C=[C:1]=C(SN)[NH:2][N:3](C)[CH2:4]Cl
product: C/[N:3]=[CH:4]\Cl.C=[CH:1]C(SN)=[NH:2]
bonds: broken N2–N3, C4–H5; formed C1–H5
reaction energy: -27.5 ± 0.7 kcal/mol
barrier: 41.2 ± 0.7 kcal/mol

reactant: C=[C:1]=C(SN)[NH:2][N:3](C)[CH2:4]Cl
product: C/[N:3]=[CH:4]/Cl.C=[CH:1]C(SN)=[NH:2]
bonds: broken N2–N3, C4–H5; formed C1–H5
reaction energy: -25.1 ± 0.7 kcal/mol
barrier: 44.5 ± 0.7 kcal/mol

reactant: C=[C:1]=C(SN)[NH:2]N(C)CCl
product: C=[CH:1]/C(SN)=[N:2]/N(C)CCl
bonds: broken N2–H3; formed C1–H3
reaction energy: -15.8 ± 0.7 kcal/mol
barrier: 49.5 ± 0.7 kcal/mol

reactant: C=C=C([NH:1]N(C)CCl)[S:2]N
product: C=C=C([N-:1]N(C)CCl)[SH+:2]N
bonds: broken N1–H3; formed S2–H3
reaction energy: 56.4 ± 0.8 kcal/mol
barrier: 64.6 ± 0.7 kcal/mol

---

reactant: C[CH:1]1[O:2][CH2:3]C=C(F)[C:4]1=O
product: C[CH:1]=[O:2].O=[C:4]=C(F)C=[CH2:3]
bonds: broken C1–C4, O2–C3
reaction energy: 41.0 ± 0.6 kcal/mol
barrier: 67.0 ± 0.7 kcal/mol

reactant: O=C1C([CH3:1])OC[CH:2]=[C:3]1F
product: O=C1[C@H]2OC[CH2:2][C@:3]1(F)[CH2:1]2
bonds: broken C1–H4; formed C1–C3, C2–H4
reaction energy: 12.3 ± 0.6 kcal/mol
barrier: 73.5 ± 2.1 kcal/mol

reactant: C[CH:1]1C(=O)[C:4](F)=C[CH2:3][O:2]1
product: C[C:1](C(=O)[CH:4](F)C=[CH2:3])=[O:2]
bonds: broken C1–H5, O2–C3; formed C4–H5
reaction energy: 3.8 ± 0.6 kcal/mol
barrier: 81.8 ± 0.7 kcal/mol

reactant: CC1O[CH2:1]C=C(F)C1=[O:2]
product: CC1O[CH:1]=CC(F)=C1[OH:2]
bonds: broken C1–H3; formed O2–H3
reaction energy: 5.7 ± 0.6 kcal/mol
barrier: 82.8 ± 0.6 kcal/mol

reactant: CC1OC[CH:1]=[C:2]([F:3])C1=O
product: CC1OC[C:1]#[C:2]C1=O.[FH:3]
bonds: broken C1–H4, C2–F3; formed F3–H4
reaction energy: 60.2 ± 0.6 kcal/mol
barrier: 90.6 ± 0.7 kcal/mol

---

reactant: C=[C:1]1C=N[N:2]1SC
product: C=[C:1]=C/N=[N:2]/SC
bonds: broken C1–N2
reaction energy: 1.7 ± 0.5 kcal/mol
barrier: 28.4 ± 0.5 kcal/mol

reactant: C1=NN(S[CH3:2])C1=[CH2:1]
product: C1=C([CH3:1])N([S+]=[CH2:2])[N-]1
bonds: broken C2–H3; formed C1–H3
reaction energy: 42.1 ± 0.5 kcal/mol
barrier: 52.3 ± 0.5 kcal/mol